Calculated reactions (electronic energies, gas phase; relative to separate molecules; ±0.8 kcal/mol)

**C/C(O)=C(\O)S.C=NOC(=O)F**
  C=NO[C@](O)(F)[C@@](C)(O)C(O)=S   barrier 24.4 kcal/mol